Calculated start, saddle point and product (gas phase, no zero-point energy; from a machine-learned potential, ±2 kJ/mol)

CCC(C=N)CC → C=C.CC/C=C/N (loss of ethylene)

20
reactant, positions in Å
C -2.0 0.3 -1.6
C -0.5 0.2 -1.5
C -0.0 0.2 -0.0
C -0.5 -0.9 0.8
N -1.3 -0.8 1.8
C 1.5 0.2 0.0
C 2.1 0.4 1.5
H -2.3 1.3 -1.2
H -2.3 0.3 -2.6
H -2.5 -0.5 -1.0
H 0.0 1.0 -2.0
H -0.2 -0.8 -1.9
H -0.4 1.1 0.5
H -0.2 -1.9 0.4
H -1.6 -1.7 2.1
H 1.9 -0.7 -0.4
H 1.9 1.1 -0.6
H 1.8 -0.4 2.1
H 1.7 1.3 1.9
H 3.2 0.4 1.4

20
transition state, 237 kJ/mol above the reactant
C -2.1 0.3 -1.5
C -0.7 0.4 -1.5
C 0.1 0.2 0.3
C -0.6 -0.9 0.7
N -1.9 -0.8 0.9
C 1.6 0.1 0.1
C 2.4 0.5 1.4
H -2.7 1.2 -1.4
H -2.5 -0.6 -2.0
H -2.3 -0.3 -0.0
H -0.3 1.4 -1.6
H -0.1 -0.4 -2.0
H -0.2 1.1 0.7
H -0.1 -1.9 0.7
H -2.3 -1.7 1.0
H 1.9 -0.9 -0.3
H 1.9 0.8 -0.7
H 2.2 -0.3 2.1
H 2.2 1.4 1.7
H 3.5 0.4 1.2

20
product, +110 kJ/mol relative to the reactant
C -3.0 1.0 -2.0
C -1.7 1.1 -1.9
C 0.7 -0.2 0.5
C -0.1 -1.3 0.6
N -1.5 -1.3 0.7
C 2.2 -0.3 0.5
C 2.8 0.4 1.7
H -3.7 1.8 -1.9
H -3.5 0.0 -2.1
H -2.0 -0.4 0.4
H -1.2 2.1 -1.8
H -1.0 0.2 -2.0
H 0.2 0.8 0.4
H 0.3 -2.3 0.6
H -2.0 -2.1 0.3
H 2.5 -1.3 0.4
H 2.5 0.2 -0.4
H 2.5 -0.1 2.6
H 2.4 1.5 1.7
H 3.9 0.4 1.6

Changing bonds at start, saddle and product (Å; atoms numbered as listed): C1–H10 1.09, 1.54, 2.94; C2–C3 1.53, 1.98, 3.61; N5–H10 3.04, 1.17, 1.01


CN[C@@H](Cl)[C@@H](C)CO → C/[NH+]=C/C(C)CO.[Cl-] (dissociation)

20
reactant, positions in Å
C -0.4 0.1 -3.0
N 0.2 0.4 -1.6
C -0.6 -0.1 -0.6
Cl -0.7 -2.0 -0.6
C -0.1 0.4 0.8
C -1.1 0.0 1.9
C 1.3 -0.1 1.1
O 1.7 0.6 2.3
H -0.4 -1.0 -3.2
H 0.2 0.6 -3.7
H -1.4 0.5 -3.0
H 1.1 0.2 -1.6
H -1.6 0.2 -0.7
H -0.0 1.5 0.7
H -2.1 0.4 1.7
H -0.8 0.5 2.9
H -1.1 -1.1 2.0
H 1.3 -1.2 1.3
H 2.0 0.1 0.3
H 2.6 0.2 2.6

20
transition state, 82 kJ/mol above the reactant
C -0.4 -0.3 -2.9
N 0.1 0.1 -1.6
C -0.6 0.4 -0.6
Cl -0.2 -2.5 -0.4
C -0.1 0.7 0.8
C -1.1 0.0 1.8
C 1.3 0.2 1.0
O 1.7 0.8 2.3
H -0.5 -1.4 -2.9
H 0.2 0.1 -3.7
H -1.4 0.2 -3.0
H 1.0 -0.2 -1.4
H -1.6 0.6 -0.8
H -0.1 1.8 0.9
H -2.1 0.4 1.7
H -0.8 0.3 2.8
H -1.1 -1.0 1.7
H 1.3 -0.9 1.1
H 2.0 0.6 0.2
H 2.4 0.2 2.7

20
product, +29 kJ/mol relative to the reactant
C -0.7 -0.5 -2.7
N -0.1 -0.3 -1.4
C -0.6 0.6 -0.6
Cl 1.9 -2.2 -1.2
C -0.2 0.8 0.8
C -1.1 0.1 1.8
C 1.3 0.3 1.1
O 1.6 0.8 2.3
H -1.0 -1.5 -2.8
H 0.1 -0.3 -3.5
H -1.5 0.2 -2.9
H 0.7 -1.0 -1.2
H -1.5 1.1 -0.9
H -0.2 1.9 1.0
H -2.2 0.5 1.6
H -0.8 0.3 2.8
H -1.1 -1.0 1.6
H 1.3 -0.8 1.0
H 1.9 0.7 0.3
H 2.5 0.4 2.6

Changing bonds at start, saddle and product (Å; atoms numbered as listed): C3–Cl4 1.88, 2.98, 3.80


C=[N+]([O-])[O-].CS → C[N+](=O)[O-].C[S-] (hydrogen transfer between molecules)

12
reactant, positions in Å
C 1.4 -1.6 1.0
S 1.2 -2.0 -0.7
H 0.9 -2.4 1.6
H 2.5 -1.6 1.2
H 1.0 -0.7 1.2
H 0.2 -1.1 -0.9
C -1.6 2.2 -0.7
N -1.0 1.1 -0.4
O -0.3 1.1 0.7
O -1.2 0.1 -1.1
H -2.2 2.2 -1.6
H -1.5 3.1 -0.1

12
transition state, 29 kJ/mol above the reactant
C -1.6 -1.1 -0.5
S -0.7 -0.4 -1.9
H -2.6 -1.3 -0.7
H -1.1 -2.0 -0.1
H -1.6 -0.3 0.3
H 0.3 0.2 -1.1
C 1.3 0.9 -0.1
N 1.0 0.6 1.2
O 0.1 1.3 1.8
O 1.4 -0.5 1.7
H 2.3 0.5 -0.4
H 1.2 2.0 -0.3

12
product, -13 kJ/mol relative to the reactant
C -1.7 -1.1 -0.7
S -0.9 -0.5 -2.3
H -2.7 -1.3 -0.9
H -1.2 -2.0 -0.3
H -1.6 -0.4 0.1
H 0.5 0.4 -0.7
C 1.3 0.9 -0.1
N 1.0 0.6 1.4
O 0.3 1.3 2.0
O 1.5 -0.4 1.8
H 2.3 0.5 -0.3
H 1.2 2.0 -0.2

Bond lengths, start to saddle to product (Å; atoms in order): S2–H6 1.37, 1.54, 2.29; H6–C7 3.86, 1.54, 1.11